Calculated barriers for different R in [R]CC(=O)O (loss of carbon dioxide) (gas phase, electronic energies; products apart; closed-shell steps only; lowest routes found; machine-learned potential, ±0.5 kcal/mol)

R = 4-fluorophenyl: O=C(O)Cc1ccc(F)cc1 → Cc1ccc(F)cc1.O=C=O

R,barrier / kcal/mol,reaction energy / kcal/mol
vinyl,44,-6
dimethylamino,68,-4
dihydroxyboryl,73,-2
cyano,73,-11
methylthio,74,-6
4-aminophenyl,74,-6
carboxy,74,-9
mercapto,74,-7
ethynyl,74,-9
4-cyanophenyl,74,-7
2-thienyl,74,-7
4-pyridyl,74,-7
phenyl,75,-6
4-fluorophenyl,75,-6
4-methylphenyl,75,-6
methoxycarbonyl,75,-8
silyl,75,-6
dimethylphosphino,75,-5
carboxymethyl,75,-6
4-chlorophenyl,75,-6
4-(trifluoromethyl)phenyl,75,-7
methoxymethyl,76,-5
chloro,76,-9
2-furyl,76,-8
cyclopropyl,76,-5
difluoromethyl,76,-8
allyl,76,-5
methyl,77,-4
tert-butyl,77,-6
propargyl,77,-5
2-hydroxyethyl,77,-3
aminomethyl,78,-3
acetamido,78,-4
methoxy,78,-6
hydroxymethyl,78,-3
acetoxy,78,-6
phenoxy,79,-7
hydroxy,79,-2